Computed reactions and their energies (gas phase, electronic energies; products apart; closed-shell steps only; machine-learned potential, ±0.7 kcal/mol)

reactant: C#CCCC(=O)C(=O)CC(=O)OC
product: C#CCCC1(O)OC(OC)=CC1=O
reaction energy: 9.8 kcal/mol

reactant: C#CCCC(=O)C(=O)CC(=O)OC
product: C#CCCC(=O)/C(O)=C/C(=O)OC
reaction energy: -3.3 kcal/mol

reactant: C#CCCC(=O)C(=O)CC(=O)OC
product: C#CCCC(=O)C(=O)C[C]O.C=O
reaction energy: 87.7 kcal/mol

reactant: CC1=NCCC1(CF)CCl
product: C=C1NCCC1(CF)CCl
reaction energy: 7.3 kcal/mol

reactant: CC1=NCCC1(CF)CCl
product: CC1=NCCC1(Cl)CCF
reaction energy: -0.8 kcal/mol

reactant: CC1=NCCC1(CF)CCl
product: CC1=C(CF)CC=N1.CCl
reaction energy: 22.2 kcal/mol

reactant: CC1=NCCC1(CF)CCl
product: CC1=NCC/C1=C\F.CCl
reaction energy: 21.5 kcal/mol

reactant: CC1=NCCC1(CF)CCl
product: CC1=C(CCl)CC=N1.CF
reaction energy: 22.9 kcal/mol

reactant: CC(C)CC(=O)C(=O)CCCl
product: C=CC(=O)C(=O)CC(C)C.Cl
reaction energy: 18.1 kcal/mol

reactant: CC(C)CC(=O)C(=O)CCCl
product: C=C(O)C(=O)CCCl.C=CC
reaction energy: 28.3 kcal/mol

reactant: CC(C)CC(=O)C(=O)CCCl
product: CC(C)/C=C(\O)C(=O)CCCl
reaction energy: 3.5 kcal/mol

reactant: CC(C)CC(=O)C(=O)CCCl
product: C=CCl.CC(C)CC(=O)C=O
reaction energy: 32.2 kcal/mol